Addition, calculated reaction energy and barrier (gas phase, electronic energies; relative to separate molecules)

reaction energy, barrier in eV
FCC(F)=C=S.N=C([SiH3])CO>>OC/C([SiH3])=[NH+]\C([S-])=C(/F)CF  -0.71 ± 0.03  0.17 ± 0.03
FC1CN=NC1.O=c1son(Cl)c1=S>>O=C1SON(Cl)[C@]1([S-])[N+]1=NC[C@@H](F)C1  0.10 ± 0.04  0.41 ± 0.04
O=c1cccco1.Oc1ccno1>>O=C1C[C@H]([C@H]2C=NOC2=O)C=CO1  -0.68 ± 0.04  1.20 ± 0.04
C=CONF.CC/C=C(\N)S>>CCC(CCONF)C(=N)S  -1.30 ± 0.03  1.29 ± 0.03
NCC1CO1.O=N/C(Cl)=[NH+]\[O-]>>NC(C1CO1)[NH+]([O-])/C(Cl)=[NH+]\[O-]  -0.19 ± 0.09  1.51 ± 0.09
O=C1[C@H]2C[C@@]12F.S=CC1=CC1>>O[C@]1([C@H]2CC2=C=S)[C@H]2C[C@]21F  -1.22 ± 0.03  1.57 ± 0.03
O=C1[C@H]2C[C@@]12F.S=CC1=CC1>>F[C@@]12C[C@@H]1[C@H]2OC1(C=S)C=C1  -0.11 ± 0.03  1.81 ± 0.04
C1=NSCCN1.FC1(Br)C=CC1>>F[C@@]1(Br)C[C@@H](N2C=NCCS2)C1  -0.90 ± 0.04  1.95 ± 0.04
C=C1CC1CC.OC/N=C(/O)P>>CCC1=C(CC(O)(P)NCO)C1  -0.02 ± 0.04  2.17 ± 0.04
O/C=C\C(O)=S.SN1CC1(S)Cl>>O/C(S)=C/[C@H](O)[C@H]1N(S)[C@@]1(S)Cl  0.09 ± 0.04  2.30 ± 0.04